Isomers, calculated energies in kcal/mol (gas phase, electronic energies; best shapes found)

isomer,energy
CSB1C(C)=C(C)C(N)N1C,0.0
CNB(SC)/C(C)=C(/C)C=N,11.2 ± 0.8
CSB1[C@H](C)[C@@]2(C)N[C@H]2N1C,17.6 ± 0.8

isomer,energy
O=C=C/C(F)=C1C=N/1,0.0
N=CC1=C(F)C1=C=O,19.6 ± 0.6
O=C=C=C(F)C1=CN1,26.2 ± 0.6
[O-]C=C=C(F)C1=[N+]=C1,51.5 ± 0.6

isomer,energy
C=NC(=O)C1=COCC1C,0.0
C=NC(=O)C(C=O)=C(C)C,4.1 ± 0.7
C=NC(=O)/C(=C/O)C(=C)C,6.2 ± 0.7
C=[NH+]C(=O)/C(=C\[O-])C(=C)C,29.2 ± 0.7

isomer,energy
CC1CCC=C1[SiH2]O,0.0
O[SiH2][C@]12CCC[C@H]1C2,7.0 ± 0.6
C=CC([SiH2]O)=C(C)C,17.6 ± 0.6
C/C=C\C(=C\C)[SiH2]O,17.9 ± 0.6
C[C@H]1CCC[C@@]12O[SiH2]2,32.4 ± 0.6
C[C@H]1CCC[C@]12O[SiH2]2,32.9 ± 0.6

isomer,energy
CN(C=O)C(C)(C)C,0.0
CNC(C)(C)CC=O,15.1 ± 0.6
CN1C(O)CC1(C)C,20.4 ± 0.6
C=NC(C)(C)CCO,20.7 ± 0.6

isomer,energy
N#C[C@H]1CC[C@@H]1N,0.0
C=CC(N)C=C=N,26.7 ± 0.5
C#CNCCC=N,37.6 ± 0.5
NC1C=C=NCC1,39.6 ± 0.5
N[C@H]1CCC2=N[C@@H]21,43.3 ± 0.5

isomer,energy
CC(=N)N(C)NC=O,0.0
CC1=NC(O)NN1C,3.1 ± 0.6
C/C(N)=[N+](C)/N=C\[O-],5.0 ± 0.6
C/N=C(/C)NOC=N,33.6 ± 0.6

isomer,energy
O=C(O)CC1C=CC2=C1CC=C2,0.0
O=C(O)C[C@H]1C=CC2=CC=C[C@H]21,1.5 ± 0.5
O=C1C[C@H]2C[C@@H](O1)C1=CC=C[C@H]12,2.0 ± 0.5
O=C(O)C[C@H]1C=C[C@H]2C=CC=C21,6.0 ± 0.5

isomer,energy
CNC#N,0.0
CN=C=N,3.6 ± 0.3
N=C1CN1,29.2 ± 0.3
CC1=NN1,46.7 ± 0.3

isomer,energy
C=C(PO)C(C)CF,0.0
CC(CF)C(=O)CP,1.0 ± 0.6
C[C@H](CF)[C@@]1(O)CP1,13.4 ± 0.6